Loss of acetylene, calculated (gas phase, no zero-point energy; products apart; closed-shell steps only; machine-learned potential)

(barrier, reaction energy; kJ/mol)
C=C=NC(F)C=C | C#C.C=C/N=C\F | 284 ± 2 | +117 ± 2
C=CC(/C=C/C)CN | C#C.CC/C=C/CN | 312 ± 2 | +165 ± 2
C=CC(C)/C=C/C | C#C.C/C=C\CC | 307 ± 1 | +165 ± 1
C#CC(C=C=N)/C=N/C | C#C.C/N=C/C=C\C#N | 243 ± 3 | -12 ± 3
C=CSC(N)=S | C#C.NC(=S)S | 250 ± 2 | +162 ± 2
C=CCC[C@](F)(CO)[C@@H](C)O | C#C.CC[C@](F)(CO)[C@@H](C)O | 493 ± 3 | +153 ± 3
C=CC(O)(C=C)C(C)C | C#C.C/C=C(\O)C(C)C | 289 ± 2 | +138 ± 2